Calculated relative energies of isomers, kcal/mol (electronic energies, gas phase; best shapes found; machine-learned potential)

isomer,energy
C[C@H](C=N)[C@@](C)(C=O)C(=S)Cl,0.0
C=C(CN)C(C)(C=O)C(=S)Cl,6.2 ± 0.8
C[C@](C=O)(C(=S)Cl)[C@@H]1C[C@@H]1N,9.6 ± 0.8

isomer,energy
C/N=C/PC,0.0
C/N=C/CP,1.4 ± 0.4
C=C(P)NC,5.9 ± 0.4
CNC1CP1,6.9 ± 0.4
CNCC=P,11.1 ± 0.4

isomer,energy
CC1=C(Cl)CC[SiH2]1,0.0
CC#CCC[SiH2]Cl,0.4 ± 0.5
C[C@]12[SiH2]C[C@H]1[C@@H]2Cl,30.5 ± 0.5
C[C@H]1[Si@@H]2CC[C@]12Cl,43.6 ± 0.5
C/C=C(/Cl)C(C)=[SiH2],44.9 ± 0.5

isomer,energy
CCC1=NC(N)CC1=C=S,0.0
CCC(=C=C=S)NCC=N,21.3 ± 0.7
CCC(=C=C=S)N1CC1N,43.7 ± 0.7